Loss of ethane, calculated reaction energy and barrier (gas phase, electronic energies; products apart; closed-shell steps only; machine-learned potential, ±0.6 kcal/mol)

reaction energy, barrier in kcal/mol
- CCC(C)/C(OBS)=C(/C)O → C/C=C(\OBS)C(C)=O.CC: 6.1, 63.6
- CC[Si](C)(C)CCN → CC.C[Si]1(C)CCN1: 7.5, 72.8
- CC[C@](C)(O)[C@@H](N)BS → CC.CC(=O)C(N)BS: 10.1, 87.4
- CC[C@](O)(CN)[C@@H](C)C=O → CC.CC(C=O)C(=O)CN: 12.9, 88.7
- CC[Si](C)(C)CCN → C=[Si](C)CCN.CC: 50.9, 91.7
- CC[C@](N)(O)[C@H](C)Cl → CC.CC(Cl)C(=N)O: 12.8, 103.5
- CCCC(N)(CC)CCN → CC.CC/C=C(\N)CCN: 16.4, 104.1